Calculated reactions, lowest barriers found (gas phase, no zero-point energy; products apart; closed-shell steps only; machine-learned potential)

Reactions of C=CC(C)(C(C)C)N(Cl)CF
  C/C=C(\C)C(C)C.F/C=N/Cl   barrier 45 ± 1 kcal/mol, reaction energy +9 ± 1 kcal/mol
  C=CC(C)(/N=C\F)C(C)C.Cl   barrier 57 ± 2 kcal/mol, reaction energy -17 ± 1 kcal/mol  (loss of hydrogen chloride)
  C/C(=C\CF)C(C)C.C=NCl   barrier 57 ± 1 kcal/mol, reaction energy +14 ± 1 kcal/mol
  C=CC(Cl)(C(C)C)N(C)CF   barrier 66 ± 1 kcal/mol, reaction energy -24 ± 1 kcal/mol
  CC(C)C1(C)CC1.F/C=N/Cl   barrier 84 ± 2 kcal/mol, reaction energy +15 ± 1 kcal/mol

* * *

Reactions of C/C=C(\C=O)CC(C)(C)O
  C=C(C=O)CC.CC(C)=O   barrier 50 ± 1 kcal/mol, reaction energy +11 ± 1 kcal/mol  (loss of acetone)
  C[C@H]1OC(C)(C)C[C@@H]1C=O   barrier 61 ± 1 kcal/mol, reaction energy -7 ± 1 kcal/mol
  C=C(C)O.C=C(C=O)CC   barrier 64 ± 1 kcal/mol, reaction energy +22 ± 1 kcal/mol
  C=CC(C=O)CC(C)(C)O   barrier 81 ± 1 kcal/mol, reaction energy +6 ± 1 kcal/mol
  C[C@H]1C[C@](C)(O)C/C1=C/O   barrier 86 ± 1 kcal/mol, reaction energy -4 ± 1 kcal/mol
  C.C/C=C(\C=O)CC(C)=O   barrier 87 ± 1 kcal/mol, reaction energy +9 ± 1 kcal/mol  (loss of methane)

* * *

Reactions of CC1=C(Cl)CC1(N)C=S
  C=C(Cl)/C(C)=C(/N)C=S   barrier 12 ± 1 kcal/mol, reaction energy -13 ± 1 kcal/mol  (ring opening)
  C[C@]12C(Cl)=C[C@@]1(N)[C@H]2S   barrier 54 ± 1 kcal/mol, reaction energy +23 ± 1 kcal/mol
  C[C@]12SC[C@@]1(N)C=C2Cl   barrier 59 ± 1 kcal/mol, reaction energy 0 ± 1 kcal/mol

* * *

Reactions of CNCC(=S)COCO
  CNCC1(S)COCO1   barrier 31 ± 1 kcal/mol, reaction energy -10 ± 1 kcal/mol
  C=C(S)CNC.O=CO   barrier 42 ± 1 kcal/mol, reaction energy -11 ± 1 kcal/mol  (loss of formic acid)
  C=O.CNCC(=S)CO   barrier 49 ± 1 kcal/mol, reaction energy +15 ± 1 kcal/mol  (loss of formaldehyde)
  CNC/C(S)=C\OCO   barrier 58 ± 1 kcal/mol, reaction energy +2 ± 1 kcal/mol  ([1,3] hydrogen shift)
  CNC.S=C1COCO1   barrier 82 ± 1 kcal/mol, reaction energy +6 ± 1 kcal/mol  (loss of dimethylamine)

* * *

Reactions of CC#COC(C)(O)NO
  CC(=O)NO.CC=C=O   barrier 16 ± 1 kcal/mol, reaction energy -27 ± 1 kcal/mol
  C/C(O)=N/O.CC=C=O   barrier 20 ± 1 kcal/mol, reaction energy -26 ± 1 kcal/mol
  C=C(O)NO.CC=C=O   barrier 36 ± 1 kcal/mol, reaction energy -3 ± 1 kcal/mol

* * *

Reactions of CON1CCCC1C
  CC1CCC=N1.CO   barrier 55 ± 1 kcal/mol, reaction energy -21 ± 1 kcal/mol  (loss of methanol)
  CC1=NCCC1.CO   barrier 60 ± 1 kcal/mol, reaction energy -24 ± 1 kcal/mol  (loss of methanol)
  COC1CCCN1C   barrier 84 ± 1 kcal/mol, reaction energy -24 ± 1 kcal/mol